Calculated reactions, lowest barriers found (gas phase, electronic energies; products apart; ±0.3 kcal/mol)

From C/N=C(/N)Cl
1. CN=C=N.Cl; ΔE = 18.8 kcal/mol; activation energy 28.4 kcal/mol  (loss of hydrogen chloride)
2. CNC(=N)Cl; ΔE = -0.9 kcal/mol; activation energy 48.8 kcal/mol  ([1,3] hydrogen shift)
3. C/N=C\NCl; ΔE = 39.9 kcal/mol; activation energy 99.2 kcal/mol